Reactions found by calculation (electronic energies, gas phase; products apart)

N#CC1=N[C:1](F)([Br:2])[CH2:3]S1>>N#Cc1n[c:1](F)[cH:3]s1.[BrH:2]
broken C1–Br2, C3–H4; formed Br2–H4
barrier 40 ± 1 kcal/mol   energy change 2 ± 1 kcal/mol

N#C[C:1]1=N[C:2](F)([Br:3])CS1>>N#C[C:1]1([Br:3])N=[C:2](F)CS1
broken C2–Br3; formed C1–Br3
barrier 40 ± 2 kcal/mol   energy change 5 ± 1 kcal/mol

N#CC1=N[C:1](Br)([F:2])[CH2:3]S1>>N#Cc1n[c:1](Br)[cH:3]s1.[FH:2]
broken C1–F2, C3–H4; formed F2–H4
barrier 56 ± 1 kcal/mol   energy change -3 ± 1 kcal/mol